Substituent effects on [R]C1=CC(=O)NC1=O with ozone ([3+2] cycloaddition), computed (gas phase, no zero-point energy; relative to separate molecules; lowest routes found; ±0.04 eV)

R = chloro: O=C1C=C(Cl)C(=O)N1.O=[O+][O-] → O=C1NC(=O)[C@]2(Cl)OOO[C@H]12

barrier, reaction energy (eV)
4-methoxyphenyl: 0.12, -2.03
4-methylphenyl: 0.14, -2.05
methylthio: 0.16, -2.03
trimethylsilyl: 0.16, -2.14
difluoromethyl: 0.18, -2.21
4-cyanophenyl: 0.21, -2.03
allyl: 0.21, -2.21
methoxy: 0.22, -2.11
methylsulfinyl: 0.25, -2.13
chloro: 0.30, -2.08